Isomers by computed energy, kcal/mol (gas phase, electronic energies; best shapes found; from a machine-learned potential, ±0.6 kcal/mol)

isomer,energy
O[C@H]1C=C[C@@H](Br)C1,0
CC(=O)C/C=C/Br,6
C=C(O)C/C=C/Br,16
O[C@]12C[C@@H](Br)[C@H]1C2,29

isomer,energy
O=C=NC(=O)N=C=S,0
O=C=NC(=S)N=C=O,5
O=C=NC1=NC(=O)S1,16
N#COC(=O)N=C=S,27
O=C1N=C2SN2C1=O,71

isomer,energy
C=CC1COC(=O)N1,0
O=C1C=CC(CO)N1,0
O=C1CCC(CO)=N1,2
O=C=NC1CCOC1,7
C=CC(CO)N=C=O,16
C[C@H]1OC[C@@H]1N=C=O,22
N#COC/C=C/CO,42

isomer,energy
N#CC1C=CC(=O)N1,0
N#CC1=NC(=O)CC1,5
N#CC1C=NC(=O)C1,5
C=CC(C#N)N=C=O,16
N#C/C=C\COC#N,37
N#C/C=C/COC#N,37
C=CC1(N=C=O)C=N1,49
N#C[C@H]1[C@@H]2CN1C2=O,66
N#C[C@H]1N=C2OC[C@@H]21,87